Calculated reactions (gas phase, no zero-point energy; ±0.6 kcal/mol)

CC[NH:1][C@H:2]([C@@H](C)Br)[OH:3] → CC(Br)[CH:2]=[O:3].CC[NH2:1] (fragmentation): broken N1-C2, O3-H4; formed N1-H4; barrier 39.1 kcal/mol

CC[NH:1][C@H:2]([C@@H](C)Br)[OH:3] → CC/[N:1]=[CH:2]\C(C)Br.[OH2:3] (loss of water): broken N1-H4, C2-O3; formed O3-H4; barrier 57.6 kcal/mol

CC[NH:1][C@H:2]([C@@H](C)Br)[OH:3] → CC/[N:1]=[CH:2]/C(C)Br.[OH2:3] (loss of water): broken N1-H4, C2-O3; formed O3-H4; barrier 58.2 kcal/mol

CCN[C@@H:1]([OH:2])[C@@H:3](C)Br → CCN/[CH:1]=[C:3](\C)Br.[OH2:2] (loss of water): broken C1-O2, C3-H4; formed O2-H4; barrier 66.0 kcal/mol

CCN[C@@H:1]([OH:2])[C@@H:3](C)Br → CCN[CH:1]=[O:2].C[CH2:3]Br (fragmentation): broken C1-C3, O2-H4; formed C3-H4; barrier 71.4 kcal/mol